Computed reactions, easiest found (gas phase, electronic energies; relative to the pair in contact; products in contact)

COCOCCC(C)=O.[Br-]

| product | barrier (kcal/mol) | reaction energy (kcal/mol) | kind |
|---|---|---|---|
| CBr.CC(=O)CCOC[O-] | 45.5 ± 0.7 | +39.6 ± 0.8 | substitution at carbon |
| CC(=O)CCOCBr.C[O-] | 61.4 ± 0.7 | +49.1 ± 0.8 | substitution at carbon |

* * *

COCOC[N+](=O)[O-].[Br-]

| product | barrier (kcal/mol) | reaction energy (kcal/mol) | kind |
|---|---|---|---|
| COCOCBr.O=N[O-] | 29.2 ± 0.6 | +23.2 ± 0.8 | substitution at carbon |
| COCBr.O=[N+]([O-])C[O-] | 36.2 ± 0.6 | +29.0 ± 0.8 | substitution at carbon |
| C=O.CBr.O=[N+]([O-])C[O-] | 42.8 ± 0.6 | +34.0 ± 0.8 | loss of bromomethane |
| COCOCN=O.[O-]Br | 70.7 ± 0.8 | +62.1 ± 0.8 | substitution at oxygen |

* * *

COCOCCc1ccccc1.[Br-]

| product | barrier (kcal/mol) | reaction energy (kcal/mol) | kind |
|---|---|---|---|
| CBr.[O-]COCCc1ccccc1 | 42.6 ± 0.9 | +38.0 ± 0.9 | substitution at carbon |
| COCOCBr.[CH2-]c1ccccc1 | 85.1 ± 2.2 | +61.8 ± 1.1 | substitution at carbon |

* * *

COCOCCO.[Br-]

| product | barrier (kcal/mol) | reaction energy (kcal/mol) | kind |
|---|---|---|---|
| COC[O-].OCCBr | 45.1 ± 0.6 | +39.1 ± 0.6 | substitution at carbon |
| CBr.[O-]COCCO | 75.7 ± 0.6 | +35.3 ± 0.6 | substitution at carbon |